Computed reactions, easiest found (electronic energies, gas phase; products apart; machine-learned potential, ±2 kJ/mol)

reaction, reaction energy, barrier (kJ/mol)
O=C(Br)CC(F)(F)F>>Br.O=C=CC(F)(F)F  117  205
O=C(Br)CC(F)(F)F>>F.O=C(Br)C=C(F)F  124  295
O=C(Br)CC(F)(F)F>>O/C(Br)=C/C(F)(F)F  82  309
O=C(Br)CC(F)(F)F>>C=C(F)F.O=C(F)Br  148  310
O=C(Br)CC(F)(F)F>>O/C(Br)=C\C(F)(F)F  75  318